Computed reactions, easiest found (gas phase, electronic energies; products apart; machine-learned potential)

From CS(=O)Cc1ccc(C#N)cc1
→ C[S+](O)[CH-]c1ccc(C#N)cc1: barrier 210 ± 4 kJ/mol, reaction energy 101 ± 4 kJ/mol
→ [CH2-][S+](O)Cc1ccc(C#N)cc1: barrier 215 ± 4 kJ/mol, reaction energy 122 ± 4 kJ/mol

* * *

From S=C1OCC2=C1NC2
→ C=C1COC(=S)C1=N: barrier 113 ± 2 kJ/mol, reaction energy -150 ± 2 kJ/mol
→ O=CC1CNC1=C=S: barrier 236 ± 2 kJ/mol, reaction energy 5 ± 2 kJ/mol
→ SC1=C2NC=C2CO1: barrier 282 ± 3 kJ/mol, reaction energy 102 ± 2 kJ/mol
→ SC1=C2NCC2=CO1: barrier 289 ± 2 kJ/mol, reaction energy 16 ± 2 kJ/mol
→ O/C=C1/CNC1=C=S: barrier 302 ± 2 kJ/mol, reaction energy 30 ± 2 kJ/mol

* * *

From CN(OO)N(Br)C=N
→ C=[N+]([O-])N(Br)C=N.O: barrier 93 ± 9 kJ/mol, reaction energy -129 ± 2 kJ/mol
→ C=NOO.N/C=N\Br: barrier 188 ± 2 kJ/mol, reaction energy -23 ± 2 kJ/mol
→ C/N=N\Br.N=COO: barrier 194 ± 2 kJ/mol, reaction energy -111 ± 2 kJ/mol
→ CN1OOC(N)N1Br: barrier 225 ± 2 kJ/mol, reaction energy -23 ± 2 kJ/mol